Calculated reactions (gas phase, no zero-point energy; relative to separate molecules; closed-shell steps only)

CON(N)CCC(C)F
1. CC(F)CCN=N.CO; activation energy 43.0 ± 0.6 kcal/mol  (loss of methanol)
2. CC(F)C/C=N/N.CO; activation energy 46.7 ± 0.7 kcal/mol  (loss of methanol)
3. CC(F)C/C=N\N.CO; activation energy 46.8 ± 0.6 kcal/mol  (loss of methanol)
4. C/C=C/CN(N)OC.F; activation energy 59.8 ± 0.6 kcal/mol  (loss of hydrogen fluoride)
5. C=CCCN(N)OC.F; activation energy 65.6 ± 0.6 kcal/mol  (loss of hydrogen fluoride)

* * *

F[SiH2]C1C=CCNO1
1. F[SiH2]O/C=C\C1CN1; activation energy 29.9 ± 0.6 kcal/mol
2. O=NCC/C=C/[SiH2]F; activation energy 48.2 ± 0.6 kcal/mol
3. O=NCC/C=C\[SiH2]F; activation energy 48.7 ± 0.6 kcal/mol
4. N=C/C=C\C(O)[SiH2]F; activation energy 58.8 ± 2.1 kcal/mol
5. C1=CNOC=C1.F[SiH3]; activation energy 63.3 ± 0.6 kcal/mol

* * *

C=CC1=CB1.CC1=C(F)N(C)N1
1. C=C1NN(C)C1(F)CCC1=CB1; activation energy 25.1 ± 0.8 kcal/mol  (addition)

* * *

CCC(=C=C(C)[SiH3])C(C)=O
1. CC#C/C(CC)=C(/C)O[SiH3]; activation energy 30.0 ± 0.7 kcal/mol  ([1,5] shift of a group)
2. C=C([SiH3])/C=C(/CC)C(C)=O; activation energy 71.4 ± 0.7 kcal/mol  ([1,3] hydrogen shift)

* * *

C#CC(C)(O)CCC
1. C=C=C(C)O.C=CC; activation energy 59.3 ± 0.3 kcal/mol  (loss of propene)
2. CCCC(C)=C=CO; activation energy 67.1 ± 0.3 kcal/mol  ([1,3] shift of a group)
3. C#C/C(C)=C/CC.O; activation energy 70.9 ± 0.3 kcal/mol  (loss of water)
4. C#C.CCCC(C)=O; activation energy 77.0 ± 0.3 kcal/mol  (loss of acetylene)
5. C=C1CCCC1(C)O; activation energy 80.7 ± 0.3 kcal/mol
6. C#CC(C)=O.CCC; activation energy 90.5 ± 0.3 kcal/mol
7. C.C#CC(=O)CCC; activation energy 90.6 ± 0.3 kcal/mol  (loss of methane)

* * *

COC[S+](C)C(C)(C)C
1. COCC(C)(C)[S+](C)C; activation energy 104.8 ± 0.7 kcal/mol

* * *

CC1=C(C)N(/C=C/Cl)[SiH2]C1
1. CC1=[N+](/C=C/Cl)[SiH-]CC1C; activation energy 54.9 ± 0.7 kcal/mol  (hydrogen shift)
2. C=C=C(C)C[SiH2]/N=C/CCl; activation energy 67.2 ± 0.7 kcal/mol
3. C#CN1[SiH2]CC(C)=C1C.Cl; activation energy 77.1 ± 0.7 kcal/mol  (loss of hydrogen chloride)

* * *

C=C1O[SiH2]1.CC(C)(N)NS
1. CC(C)(N)NSCC1O[SiH2]1; activation energy 32.9 ± 0.7 kcal/mol  (addition)
2. CC(C)(N)N(S)CC1O[SiH2]1; activation energy 50.0 ± 0.7 kcal/mol  (addition)